Calculated reactions (gas phase, electronic energies; relative to separate molecules)

**C1=CC2=CN2C1.ClC1OO1**

| product | barrier (kcal/mol) | kind |
|---|---|---|
| O=CC1=NCC=C1.O=CCl | 0 ± 1 |  |

---

**FCC1(Br)CNO1**

| product | barrier (kcal/mol) | kind |
|---|---|---|
| C=N.O=C(Br)CF | 39 ± 2 | retro-[2+2] cycloaddition |
| Br.F/C=C1\CNO1 | 46 ± 1 | loss of hydrogen bromide |

---

**CCOC/N=C/N**

| product | barrier (kcal/mol) | kind |
|---|---|---|
| CCOCNC=N | 49 ± 1 | [1,3] hydrogen shift |
| C=NCN.CC=O | 52 ± 1 | loss of acetaldehyde |
| C=C.N/C=N/CO | 71 ± 1 | loss of ethylene |
| C=NC(C)N.C=O | 93 ± 1 | loss of formaldehyde |
| CCOCN=C=N.[H][H] | 98 ± 1 | loss of hydrogen |

---

**NC#C/N=N\C(=O)C1NCS1**

| product | barrier (kcal/mol) | kind |
|---|---|---|
| NC1=C=NN=C(C2NCS2)O1 | 30 ± 1 | ring closure (ring of 6) |
| C=[NH+]C([S-])C(=O)/N=N\C#CN | 32 ± 1 | ring opening |
| N#N.NC#CC(=O)C1NCS1 | 41 ± 1 | loss of nitrogen |
| NC#C/N=N\C(=O)/C=N\CS | 76 ± 1 |  |